Calculated reactions (gas phase, electronic energies; closed-shell steps only)

reaction, barrier (kJ/mol)
SC1(CCCl)CS1 >> S=C(CS)CCCl  139 ± 2
SC1(CCCl)CS1 >> [S-]CC(=[SH+])CCCl  187 ± 9
SC1(CCCl)CS1 >> SC/C(S)=C\CCl  225 ± 9
SC1(CCCl)CS1 >> C=CC1(S)CS1.Cl  265 ± 2
SC1(CCCl)CS1 >> CSC(=S)CCCl  298 ± 2
SC1(CCCl)CS1 >> CCCl.S=C1CS1  367 ± 2
CCC1(SP)CO1 >> CCC(=S)COP  150 ± 2
CCC1(SP)CO1 >> C/C=C(\CO)SP  243 ± 2
CCC1(SP)CO1 >> C/C=C(/CO)SP  255 ± 2
C=CC(C)C1=NCCS1 >> C[C@H]1[C@@H](C)[C@@]12N=CCS2  251 ± 3
C=CC(C)C1=NCCS1 >> C[C@H]1[C@@H](C)[C@]12N=CCS2  251 ± 3
C=CC(C)C1=NCCS1 >> C=CC(C)=C=NCCS  282 ± 3
C=CC(C)C1=NCCS1 >> C[C@H]1[C@H]2CN3CCS[C@]123  287 ± 9
C=CC(C)C1=NCCS1 >> CC1=CCN2CCSC12  292 ± 9
C=CC(C)C1=NCCS1 >> C=CC(C)C(=S)/N=C\C  312 ± 3
C=CC(C)C1=NCCS1 >> C1CS1.C=CC(C)C#N  323 ± 3
C=CC(C)C1=NCCS1 >> C=CC(C)C1=[NH+][CH-]CS1  327 ± 3
C/C=C(C)/C(C)=N/N[SiH](C)O >> C.C/C=C(\C)[C]/N=N/[SiH](C)O  345 ± 3
C/C=C(C)/C(C)=N/N[SiH](C)O >> C.C/C=C(\C)C1=NN[SiH](C)O1  386 ± 3